[1,5] hydrogen shift, calculated (gas phase, no zero-point energy; closed-shell steps only; ±2 kJ/mol)

barrier, reaction energy in kJ/mol
CSN(N)/C(C)=C(\C#N)C=N → C=C(/C(C#N)=C\N)N(N)SC: 101, -10
ClC1=CC(Cl)N=N1 → ClC1=NN=C(Cl)C1: 117, -46
CC1=CC(F)C=C1 → CC1=CC=C(F)C1: 138, -14
CCC/N=C1/CC=N1 → CC/C=N\C1=NCC1: 358, -7
O=c1nc(O)[nH]oc1=O → O=c1onc(O)nc1O: 320, -24
CC1=CC(C)OC(O)=C1C#N → CC1=CC(C)=C(C#N)C(O)O1: 217, -3